Lowest calculated barriers found (gas phase, no zero-point energy; products apart; machine-learned potential)

reaction, barrier, reaction energy (kcal/mol)
C=C(C)CC(C)(Br)CS -> Br.C=C(C)/C=C(/C)CS | 45.2 ± 0.6 | +20.0 ± 0.7
C=C(C)CC(C)(Br)CS -> Br.C=C(C)C/C(C)=C/S | 47.8 ± 0.6 | +19.2 ± 0.7
C=C(C)CC(C)(Br)CS -> CC1(Br)CSC(C)(C)C1 | 49.5 ± 0.7 | -17.9 ± 0.6
C=C(C)CC(C)(Br)CS -> Br.C=C(C)CC(=C)CS | 50.3 ± 0.6 | +21.9 ± 0.7
C=C(C)CC(C)(Br)CS -> C=C(C)CC(CS)CBr | 62.1 ± 0.6 | +2.9 ± 0.6
C=C(C)CC(C)(Br)CS -> C[C@H]1CSC[C@@](C)(Br)C1 | 62.3 ± 2.1 | -21.1 ± 0.6
C=C(C)CC(C)(Br)CS -> C=C(Br)CS.C=C(C)C | 63.1 ± 0.6 | +26.7 ± 0.6